Addition: 6 computed examples (gas phase, no zero-point energy; relative to separate molecules; closed-shell steps only; machine-learned potential, ±3 kJ/mol)

(barrier, reaction energy; kJ/mol)
Brc1ccc[nH]1.C=CO | O=CC[C@H]1C=CN[C@@H]1Br | 153 | -62
C=P.CC(C)c1ccc[nH]1 | CC(C)c1cccn1CP | 195 | -80
Clc1ccc[nH]1.c1c[nH]cn1 | Cl[C@H]1NC=C[C@@H]1[C@@H]1C=NC=N1 | 207 | 39
CCc1ccc[nH]1.c1c[nH]cn1 | CCC1(c2c[nH]cn2)C=CCN1 | 256 | 6
C=CC=C.Clc1ccc[nH]1 | C/C=C/Cc1cc[nH]c1Cl | 301 | -101
C=CC(=C)OC.[SiH3]c1ccc[nH]1 | C=C[C@H](C[C@@]1([SiH3])C=C=CN1)OC | 456 | 237